Calculated reaction energies (electronic energies, gas phase; reactants and products apart; closed-shell steps only)

{
 "reactant": "N#CC(Cl)CO",
 "reactions_kcal_mol": [
  {
   "product": "C=O.N=C=CCl",
   "reaction_energy": 47.3,
   "error": 0.4,
   "type": "loss of formaldehyde"
  },
  {
   "product": "C=C(Cl)C#N.O",
   "reaction_energy": 12.1,
   "error": 0.4,
   "type": "loss of water"
  },
  {
   "product": "Cl.N#C/C=C\\O",
   "reaction_energy": 5.3,
   "error": 0.4,
   "type": "loss of hydrogen chloride"
  },
  {
   "product": "N#CC(O)CCl",
   "reaction_energy": -1.6,
   "error": 0.4
  },
  {
   "product": "OCC=C=NCl",
   "reaction_energy": 48.2,
   "error": 0.4,
   "type": "[1,3] shift of a group"
  },
  {
   "product": "N=C1OCC1Cl",
   "reaction_energy": 12.2,
   "error": 0.4
  },
  {
   "product": "C=O.N#CCCl",
   "reaction_energy": 21.2,
   "error": 0.4,
   "type": "loss of formaldehyde"
  }
 ]
}

{
 "reactant": "C#CC(C)(F)C=S",
 "reactions_kcal_mol": [
  {
   "product": "CC(F)=C=CC=S",
   "reaction_energy": -7.0,
   "error": 0.5,
   "type": "[1,3] shift of a group"
  },
  {
   "product": "CC1SC=C=C1F",
   "reaction_energy": 13.6,
   "error": 0.5
  },
  {
   "product": "CC1=C=CSC1F",
   "reaction_energy": 20.2,
   "error": 2.1
  },
  {
   "product": "C#CC(=C)C=S.F",
   "reaction_energy": 6.2,
   "error": 0.5,
   "type": "loss of hydrogen fluoride"
  },
  {
   "product": "C#CC(C)=C=S.F",
   "reaction_energy": 8.1,
   "error": 0.5,
   "type": "loss of hydrogen fluoride"
  },
  {
   "product": "CC1(C=S)C=C1F",
   "reaction_energy": 18.3,
   "error": 0.5
  },
  {
   "product": "CC1(F)C=CC1=S",
   "reaction_energy": -18.2,
   "error": 0.5
  }
 ]
}

{
 "reactant": "CC1([SiH3])CN1.N#C[C@H]1O[C@H]1F",
 "reactions_kcal_mol": [
  {
   "product": "C[C@]1([SiH2]/N=C/[C@H]2O[C@H]2F)CN1",
   "reaction_energy": -29.6,
   "error": 0.8,
   "type": "addition"
  },
  {
   "product": "C[C@@]1([SiH2]O[C@@H](F)CC#N)CN1",
   "reaction_energy": -77.2,
   "error": 0.8
  },
  {
   "product": "C[C@@]1([SiH2]O[C@H](C#N)CF)CN1",
   "reaction_energy": -64.5,
   "error": 0.8
  },
  {
   "product": "N#C[C@@H](C[C@]1([SiH3])CN1)[C@@H](O)F",
   "reaction_energy": -45.4,
   "error": 0.8
  }
 ]
}

{
 "reactant": "CC[C@]1(C)C[C@]1(C)O",
 "reactions_kcal_mol": [
  {
   "product": "CCC(C)(C)C(C)=O",
   "reaction_energy": -21.5,
   "error": 0.3
  },
  {
   "product": "C.CCC1(C)CC1=O",
   "reaction_energy": 22.6,
   "error": 0.3,
   "type": "loss of methane"
  }
 ]
}